[R]CC(=O)CCOC ([1,3] hydrogen shift): calculated barriers against R (gas phase, no zero-point energy; closed-shell steps only; lowest routes found)

R = acetyl: COCCC(=O)CC(C)=O → COC/C=C(\O)CC(C)=O

| R | barrier (kcal/mol) | reaction energy (kcal/mol) |
|---|---|---|
| methyl | 69.5 ± 0.3 | +8.3 ± 0.3 |
| H | 67.7 ± 0.3 | +11.5 ± 0.3 |
| acetyl | 71.9 ± 0.4 | +7.4 ± 0.4 |
| dihydroxyboryl | 79.4 ± 0.7 | +11.9 ± 0.7 |
| difluoromethyl | 75.2 ± 0.7 | +6.7 ± 0.7 |